Calculated reactions, lowest barriers found (electronic energies, gas phase; products apart; closed-shell steps only)

# O=NC(=S)/N=C1\CCO1
  O=NC1=NC2(CCO2)S1   Ea = 20.5 ± 2.1 kcal/mol, ΔE 17.1 ± 2.1 kcal/mol
  O=N/C(S)=N/C1=CCO1   Ea = 31.8 ± 0.6 kcal/mol, ΔE 14.3 ± 0.6 kcal/mol
  C1CC2(O1)ON=C1SN12   Ea = 39.7 ± 2.1 kcal/mol, ΔE 32.0 ± 0.6 kcal/mol
  C=C.O=C=NC(=S)N=O   Ea = 47.9 ± 0.7 kcal/mol, ΔE -1.8 ± 0.7 kcal/mol
# CCC1=NOCCO1
  CCC(=N)OCC=O   Ea = 58.9 ± 2.1 kcal/mol, ΔE -31.3 ± 0.6 kcal/mol
  C=C.CCC(=O)N=O   Ea = 62.9 ± 0.6 kcal/mol, ΔE 38.6 ± 2.1 kcal/mol
  C/C=C1/NOCCO1   Ea = 67.9 ± 0.6 kcal/mol, ΔE 17.4 ± 0.6 kcal/mol
  C=CONC(=O)CC   Ea = 75.7 ± 0.6 kcal/mol, ΔE 4.0 ± 0.6 kcal/mol
  C=COC(CC)N=O   Ea = 89.7 ± 0.6 kcal/mol, ΔE 30.1 ± 0.6 kcal/mol
  CCC1=N[OH+][CH-]CO1   Ea = 91.6 ± 0.6 kcal/mol, ΔE 72.3 ± 0.6 kcal/mol
  CCN=C1OCCO1   Ea = 92.2 ± 0.6 kcal/mol, ΔE -28.9 ± 0.6 kcal/mol
  CC/C=N/OCC=O   Ea = 93.3 ± 0.6 kcal/mol, ΔE 10.2 ± 0.6 kcal/mol
# C=C(O)C(CC)/N=C/CF
  C=C=O.CC/C=N/CCF   Ea = 57.2 ± 0.7 kcal/mol, ΔE 15.8 ± 0.7 kcal/mol
  C#CC(CC)/N=C/CF.O   Ea = 86.2 ± 0.7 kcal/mol, ΔE 32.5 ± 0.7 kcal/mol
  C=C=O.CCC/N=C/CF   Ea = 93.6 ± 0.7 kcal/mol, ΔE 18.6 ± 0.7 kcal/mol